Isomers by computed energy, kcal/mol (gas phase, no zero-point energy; best shapes found; from a machine-learned potential)

CCP(C)(=O)O  0.0
CP(C)(=O)CO  30.6 ± 0.4
CP1(C)(O)CO1  59.2 ± 0.4
C=P(C)(O)CO  66.6 ± 0.4
CP(C)(O)=CO  73.4 ± 0.4

---

BSC1CCC(O)=C1N  0.0
BSC1(O)CCC=C1N  2.4 ± 0.6
BSC(CC)C(N)=C=O  21.6 ± 0.6
BSCCCC(O)=C=N  34.7 ± 0.6

---

CCC1=NCCC1N  0.0
C/C=C1\NCCC1N  6.5 ± 0.6
C=CC(N)C(=N)CC  16.2 ± 0.6
C/C=C(/C=N)NCC  17.3 ± 0.6
C=CN/C(=C\N)CC  19.2 ± 0.6
C=N/C(=C\C)C(C)N  22.5 ± 0.6
C/C=C1\[NH2+]CC[C-]1N  67.9 ± 0.6

---

C/C=C1\SCO\C1=P\C  0.0
CC1C2=C(OCS2)P1C  4.0 ± 0.7
C[C@H]1C2=[S+][CH-]O[C@H]2P1C  40.4 ± 2.1

---

CN/C(Cl)=C(/O)C(C)Cl  0.0
C/C=C(/Cl)C(O)(Cl)NC  4.2 ± 0.6
CN/C(Cl)=C(\Cl)C(C)O  5.2 ± 0.6
CN[C@H](Cl)[C@]1(Cl)O[C@@H]1C  17.3 ± 0.6

---

CS(=O)CP(C)(C)=O  0.0
[CH2-][S+](C)OP(C)(C)=O  4.8 ± 0.6
C[S+](O)C=P(C)(C)[O-]  20.6 ± 0.6
CS(=O)C=P(C)(C)O  21.2 ± 0.6
[CH2-][S+](O)CP(C)(C)=O  28.7 ± 0.6
C=P(C)(O)CS(C)=O  35.4 ± 0.6
CP1(C)(O)CS(=O)C1  41.2 ± 0.6
[CH2-][S+]1CP(C)(C)(O)O1  43.8 ± 0.6

---

CCC1=N[C@H](C)C[C@@H]1NC  0.0
CCC(/C=N/C)=N/C(C)C  13.8 ± 0.7
CCC1=[NH+][C-](C)CC1NC  39.5 ± 0.7

---

CCP(C)(=O)SC  0.0
CSCP(C)(C)=O  8.5 ± 0.5
CSC=P(C)(C)O  39.6 ± 0.5
C=P(C)(O)CSC  46.5 ± 0.5
CO[P+](C)(C)C[S-]  47.0 ± 0.5
CP1(C)(O)CSC1  47.5 ± 0.5
C=P(C)(C)OSC  60.3 ± 0.5

---

CP(C)(=O)CC(N)=O  0.0
CP(C)(=O)/C=C(/N)O  12.1 ± 0.6
CP(C)(=O)CC(=N)O  14.9 ± 0.6
CP(C)(=O)/C=C(\N)O  17.0 ± 0.6
CP(C)(O)=CC(N)=O  29.6 ± 0.6
CP1(C)(O)CC(=O)N1  31.6 ± 0.6
C=P(C)(O)CC(N)=O  39.4 ± 0.6
C=P1(C)CC(N)(O)O1  64.1 ± 0.6

---

N#CNSC=N  0.0
N=C=NSC=N  0.6 ± 0.4
N#CN([S-])C=[NH2+]  1.5 ± 0.4
N#CN=S=CN  4.4 ± 0.4
N#CN1SC1N  10.6 ± 0.4